Isomers by computed energy, kJ/mol (electronic energies, gas phase; best shapes found)

isomer,energy
CC(O)(CO)CSC(=O)Cl,0
CC(CO)(CS)OC(=O)Cl,8 ± 3
C[C@]1(CS)CO[C@](O)(Cl)O1,23 ± 3
C[C@]1(CO)CS[C@@](O)(Cl)O1,28 ± 3

isomer,energy
CCO/C(C)=C(\C)Cl,0
C=CC(C)(Cl)OCC,1 ± 2
CCO[C@]1(C)C[C@H]1Cl,45 ± 2

isomer,energy
O=CC/C=C\OCO,0
O=CC/C=C/OCO,10 ± 1
OCO[C@H]1O[C@H]2C[C@@H]12,109 ± 1

isomer,energy
O=C1C=CC(F)=C(O)C1=S,0
O=C1C(=S)C(O)=CC=C1F,5 ± 3
O=C1CC=C(F)C(=O)C1=S,35 ± 3
O=C1C=CC(F)=C([O-])C1=[SH+],101 ± 10
O=C1CC2[S+]=C1C([O-])=C2F,266 ± 9

isomer,energy
CC1(C(=O)Br)COC(=O)C1,0
CC1(C(=O)Br)COCC1=O,88 ± 3
C[C@]1(C(=O)Br)CO[C@@H]2O[C@@H]21,162 ± 3

isomer,energy
C=C[C@H]1C(=C)OC(=S)[C@H]1S,0
C=C(O)C1CCSC1=C=S,11 ± 3
C=CC(C(=C)O)C(S)=C=S,97 ± 3
C=C(O)[C@H]1[C@H](C)[C@]12SC2=S,106 ± 3
C=C[C@@H]1[C@@]2(O)CC(=S)[C@@]12S,123 ± 3

isomer,energy
CC(=N)[C@H](N)[C@H](C)O,0
C/C=N/[C@H](N)[C@H](C)O,17 ± 2
C/C(N)=C(\N)C(C)O,26 ± 2
C[C@H](O)[C@H]1N[C@]1(C)N,81 ± 2

isomer,energy
C=C(C)C(=C)O,0
C=CC(=C)CO,34 ± 1
C=CC1(C)CO1,74 ± 1
C=C=C(C)CO,84 ± 1

isomer,energy
C/C=C/C/C(C)=N/C(=O)Cl,0
C/C(=N/C(=O)Cl)[C@@H]1C[C@H]1C,27 ± 3
CC1=CCC(C)=NC(Cl)O1,37 ± 3
C[C@H]1OC(Cl)=N[C@]2(C)C[C@H]12,49 ± 3
CC1=N[C@H](Cl)O[C@H](C)C=C1,52 ± 3
C=C1C[C@@H]1[C@@H](C)OC(=N)Cl,149 ± 3

isomer,energy
CC(=C=O)/C=C\C(Cl)=C=O,0
CC1=C2OC(=O)C(Cl)=CC12,71 ± 3
C[C@]12C(=O)[C@@H]1[C@@H]2C(Cl)=C=O,90 ± 3